Computed reactions, easiest found (gas phase, electronic energies; products apart; closed-shell steps only)

# O=Cc1nnc(O)o1
  O=Cc1n[nH]c(=O)o1   barrier 48.9 ± 0.6 kcal/mol, ΔE = -13.4 ± 0.6 kcal/mol
  O=C=N/N=C(\O)C=O   barrier 65.7 ± 0.6 kcal/mol, ΔE = +6.8 ± 0.6 kcal/mol
  O=c1cnnc(O)o1   barrier 73.6 ± 0.6 kcal/mol, ΔE = -2.8 ± 0.6 kcal/mol
  N#N.Oc1oc[c-][o+]1   barrier 88.5 ± 0.6 kcal/mol, ΔE = +24.6 ± 0.6 kcal/mol

---

# [SiH3]OC1=CC=C(Cl)SN1
  N=C(/C=C\C(=S)Cl)O[SiH3]   barrier 20.7 ± 0.7 kcal/mol, ΔE = -2.6 ± 0.6 kcal/mol
  [SiH3]OC1=NSC(Cl)C=C1   barrier 49.4 ± 0.6 kcal/mol, ΔE = -10.0 ± 0.6 kcal/mol
  [SiH3]OC1=CCC(Cl)=S=N1   barrier 52.3 ± 0.7 kcal/mol, ΔE = +15.2 ± 0.6 kcal/mol
  Cl[C@@H]1C=C[C@@]2(NS1)O[SiH2]2   barrier 64.3 ± 0.6 kcal/mol, ΔE = +17.6 ± 0.6 kcal/mol

---

# CC[C@@H](F)[C@H](S)CC
  CC/C=C(/F)CC.S   barrier 73.2 ± 2.1 kcal/mol, ΔE = +20.1 ± 0.6 kcal/mol
  CC.CCC(F)C=S   barrier 78.6 ± 0.6 kcal/mol, ΔE = +23.9 ± 0.6 kcal/mol

---

# CN=C=CNC=N
  C[N-]c1c[nH]c[nH+]1   barrier 10.3 ± 0.5 kcal/mol, ΔE = -9.3 ± 0.5 kcal/mol
  CN=C=C/N=C/N   barrier 45.0 ± 0.5 kcal/mol, ΔE = -3.0 ± 0.5 kcal/mol
  C#CN(C)NC=N   barrier 66.1 ± 0.5 kcal/mol, ΔE = +35.8 ± 0.5 kcal/mol
  C=NC=N.[C-]#[N+]C   barrier 72.6 ± 0.5 kcal/mol, ΔE = +15.9 ± 0.5 kcal/mol

---

# C/N=C(\C)[C@@H]1O[C@@]1(C)S
  C/N=C(\C)C(O)C(C)=S   barrier 36.3 ± 0.7 kcal/mol, ΔE = -16.0 ± 0.6 kcal/mol
  C[N-]/C(C)=C/OC(C)=[SH+]   barrier 46.9 ± 0.7 kcal/mol, ΔE = +33.1 ± 2.1 kcal/mol
  C/N=C(\C)C(S)C(C)=O   barrier 48.0 ± 0.7 kcal/mol, ΔE = -24.7 ± 0.6 kcal/mol
  CN/C(C)=C1/OC1(C)S   barrier 62.4 ± 0.6 kcal/mol, ΔE = +13.2 ± 0.6 kcal/mol
  C/N=C(\C)COC(C)=S   barrier 63.2 ± 0.6 kcal/mol, ΔE = -16.8 ± 0.6 kcal/mol
  C=C1OC1/C(C)=N/C.S   barrier 71.5 ± 0.6 kcal/mol, ΔE = +28.1 ± 0.6 kcal/mol
  C.C/N=C(\C)C1OC1=S   barrier 96.1 ± 0.6 kcal/mol, ΔE = +15.9 ± 0.6 kcal/mol

---

# C=C(O)[C@@]1(C)C=CCC[C@H]1C
  CC(=O)[C@@]1(C)C=CCC[C@H]1C   barrier 56.6 ± 0.5 kcal/mol, ΔE = -10.6 ± 0.4 kcal/mol
  C[C@@H]1CC=C[C@@H]2C[C@@H](O)[C@]12C   barrier 64.2 ± 0.4 kcal/mol, ΔE = +3.5 ± 0.4 kcal/mol
  C=CCC(C)(C(=C)C)C(=C)O   barrier 99.5 ± 0.5 kcal/mol, ΔE = +20.8 ± 0.5 kcal/mol